Computed reactions and their energies (gas phase, no zero-point energy; reactants and products apart; ±0.6 kcal/mol)

C(/C=[CH:1]/Oc1ccccc1)=[CH2:2].[BrH:3]>>C(=C\[CH3:2])/[CH:1](Oc1ccccc1)[Br:3]
broken Br3-H4; formed C1-Br3, C2-H4
ΔE = -18.9 kcal/mol

C(/C=[CH:1]/Oc1ccccc1)=[CH2:2].[BrH:3]>>C(=C/[CH2:2][Br:3])/[CH2:1]Oc1ccccc1
broken Br3-H4; formed C1-H4, C2-Br3
ΔE = -14.1 kcal/mol

C(/C=[CH:1]/Oc1ccccc1)=[CH2:2].[BrH:3]>>C(=C\[CH2:2][Br:3])/[CH2:1]Oc1ccccc1
broken Br3-H4; formed C1-H4, C2-Br3
ΔE = -15.2 kcal/mol

C=C/[CH:2]=[CH:1]/Oc1ccccc1.[BrH:3]>>C=C[CH:2]([CH2:1]Oc1ccccc1)[Br:3]
broken Br3-H4; formed C1-H4, C2-Br3
ΔE = -14.8 kcal/mol

C=C/C=C/Oc1c[cH:1]cc[cH:2]1.[BrH:3]>>C=C/C=C/OC1=C[CH2:1]C=C[CH:2]1[Br:3]
broken Br3-H4; formed C1-H4, C2-Br3
ΔE = 12.4 kcal/mol

C(=C\[CH:1]=[CH2:2])/Oc1ccccc1.[BrH:3]>>C(=C\[CH2:1][CH2:2][Br:3])/Oc1ccccc1
broken Br3-H4; formed C1-H4, C2-Br3
ΔE = -17.1 kcal/mol

C/[CH:2]=[CH:1]\Cl.[N+](#[CH:3])[O-:4]>>C[C@@H:2]1[C@H:1](Cl)[CH:3]=N[O:4]1
formed C1-C3, C2-O4
ΔE = -45.2 kcal/mol

Cl/[CH:1]=C\[CH3:2].[O-][N+:4]#[CH:3]>>[O-][N+:4]([CH:1](Cl)C=[CH2:2])=[CH2:3]
broken C2-H5; formed C1-N4, H5-C3
ΔE = -14.7 kcal/mol

C#[N+:3][O-:4].C/[CH:2]=[CH:1]\Cl>>C#[N:3].C[C@H:2]1[C@@H:1](Cl)[O:4]1
broken N3-O4; formed C1-O4, C2-O4
ΔE = -38.6 kcal/mol

C/C=[CH:1]\[Cl:2].[N+](#[CH:3])[O-:4]>>C/C=[CH:1]\[O:4]/N=[CH:3]\[Cl:2]
broken C1-Cl2; formed C1-O4, Cl2-C3
ΔE = -25.1 kcal/mol

C/C=C\Cl.[N+](#[CH:1])[O-:2]>>C/C=C\Cl.[N+](#[C-:1])[OH:2]
broken C1-H3; formed O2-H3
ΔE = 14.7 kcal/mol

C=C(C)[C:1](C)=[O:2].N[NH2:3]>>C=C(C)[C:1](C)([OH:2])[NH:3]N
broken N3-H4; formed C1-N3, O2-H4
ΔE = -10.0 kcal/mol

C=C(C)[C:1](=O)[CH3:2].N[NH2:3]>>C=C(C)[C:1](=O)[NH:3]N.[CH4:2]
broken C1-C2, N3-H4; formed C1-N3, C2-H4
ΔE = -16.3 kcal/mol

Clc1ccc(/C=C\[CH3:1])[cH:2]c1>>ClC1=C[CH2:2]/C(=C\C=[CH2:1])C=C1
broken C1-H3; formed C2-H3
ΔE = 27.3 kcal/mol